Calculated reactions, lowest barriers found (gas phase, no zero-point energy; closed-shell steps only; ±0.03 eV)

Start: Oc1cccc(CCl)c1
1. O=C1C=CC=C(CCl)C1; barrier 3.11 eV, reaction energy 0.75 eV
2. O=C1C=C(CCl)C=CC1; barrier 3.15 eV, reaction energy 0.78 eV